Lowest calculated barriers found (electronic energies, gas phase; reactants and products apart; closed-shell steps only; from a machine-learned potential)

reactant: COP(C)(=O)OCCc1ccccc1
product: C=Cc1ccccc1.COP(C)(=O)O
reaction energy: 12.3 ± 1.0 kcal/mol
barrier: 65.0 ± 1.0 kcal/mol

reactant: COP(C)(=O)OCCc1ccccc1
product: C=P(O)(OC)OCCc1ccccc1
reaction energy: 43.3 ± 1.0 kcal/mol
barrier: 66.4 ± 1.0 kcal/mol

reactant: COP(C)(=O)OCCc1ccccc1
product: C=[P+]([O-])OCCc1ccccc1.CO
reaction energy: 70.8 ± 1.0 kcal/mol
barrier: 74.9 ± 1.0 kcal/mol

reactant: C1=CNC=NC1.C=C(N)CPC
product: CPCC(=N)CC1CCN=CN1
reaction energy: -25.0 ± 0.8 kcal/mol
barrier: 33.3 ± 0.8 kcal/mol

reactant: N=CC(=N)C=C=O
product: N=C(C#[NH+])/C=C/[O-]
reaction energy: 44.6 ± 0.5 kcal/mol
barrier: 48.4 ± 0.5 kcal/mol

reactant: N=CC(=N)C=C=O
product: N=CC1=NC1C=O
reaction energy: 28.2 ± 0.5 kcal/mol
barrier: 71.8 ± 2.1 kcal/mol

reactant: N=CC(=N)C=C=O
product: C=C=O.N#CC=N
reaction energy: 16.1 ± 0.5 kcal/mol
barrier: 71.9 ± 0.5 kcal/mol

reactant: N=CC(=N)C=C=O
product: NC1N=C1C=C=O
reaction energy: 23.2 ± 0.5 kcal/mol
barrier: 87.3 ± 0.5 kcal/mol